Calculated reactions, lowest barriers found (gas phase, electronic energies; reactants and products apart; closed-shell steps only; machine-learned potential)

From C#CCC(O)(CCl)OC

| product | reaction energy (kJ/mol) | barrier (kJ/mol) | kind |
|---|---|---|---|
| C=C=C.COC(=O)CCl | 11 ± 3 | 196 ± 3 |  |
| C#CCC(=O)CCl.CO | 64 ± 3 | 200 ± 3 | loss of methanol |
| C#C/C=C(\CCl)OC.O | 77 ± 3 | 284 ± 3 | loss of water |
| C#CCC(=O)OC.CCl | 5 ± 3 | 338 ± 3 | loss of chloromethane |
| C=C1COC(O)(CCl)C1 | -136 ± 3 | 357 ± 9 |  |
| C#CC.COC(=O)CCl | 5 ± 3 | 361 ± 3 |  |


From C1CC(C2CC2)O1

| product | reaction energy (kJ/mol) | barrier (kJ/mol) | kind |
|---|---|---|---|
| C=CC1CC1.C=O | 47 ± 1 | 255 ± 1 | retro-[2+2] cycloaddition |
| C=C.O=CC1CC1 | 17 ± 1 | 258 ± 1 | retro-[2+2] cycloaddition |
| CC/C=C1\CCO1 | -42 ± 1 | 323 ± 8 |  |
| OC/C=C/C1CC1 | -32 ± 1 | 362 ± 1 |  |


From CC#CC(C)(O)OC

| product | reaction energy (kJ/mol) | barrier (kJ/mol) | kind |
|---|---|---|---|
| CC#CC(C)=O.CO | 38 ± 1 | 180 ± 1 | loss of methanol |
| C=O.CC=C=C(C)O | 66 ± 1 | 202 ± 2 | loss of formaldehyde |
| C#CC.COC(C)=O | -16 ± 1 | 251 ± 1 |  |
| C=C=C=C(C)O.CO | 114 ± 2 | 282 ± 1 | loss of methanol |
| C=C(O)C#CC.CO | 81 ± 1 | 284 ± 1 | loss of methanol |
| C.CC#CC(=O)OC | -16 ± 1 | 358 ± 1 | loss of methane |


From C=C(S)C(C)F.NCNO

| product | reaction energy (kJ/mol) | barrier (kJ/mol) | kind |
|---|---|---|---|
| C[C@@H](F)[C@@](C)([S-])O[NH2+]CN | -24 ± 3 | 73 ± 3 |  |
| C[C@@H](F)[C@H](S)CN(O)CN | -81 ± 3 | 176 ± 3 | addition |
| C[C@@H](F)[C@@](C)(S)N(O)CN | -91 ± 3 | 193 ± 3 | addition |
| C[C@@H](F)[C@@](C)(S)NCNO | -67 ± 3 | 246 ± 3 | addition |


From COC(O)(F)CC(F)F

| product | reaction energy (kJ/mol) | barrier (kJ/mol) | kind |
|---|---|---|---|
| COC(=O)CC(F)F.F | -10 ± 3 | 131 ± 3 | loss of hydrogen fluoride |
| CO.O=C(F)CC(F)F | 39 ± 3 | 181 ± 3 | loss of methanol |
| COC(O)(F)/C=C/F.F | 95 ± 3 | 279 ± 3 | loss of hydrogen fluoride |
| CO/C(F)=C/C(F)F.O | 112 ± 3 | 312 ± 3 | loss of water |
| CC(F)F.COC(=O)F | 0 ± 3 | 359 ± 3 |  |
| COC(O)(CF)C(F)F | 70 ± 3 | 397 ± 3 |  |


From C=CCCC(O)(OC)Oc1ccccc1

| product | reaction energy (kJ/mol) | barrier (kJ/mol) | kind |
|---|---|---|---|
| C=CCCC(=O)Oc1ccccc1.CO | 10 ± 3 | 177 ± 3 | loss of methanol |


From CC(C)C(F)PCCS

| product | reaction energy (kJ/mol) | barrier (kJ/mol) | kind |
|---|---|---|---|
| CC(C)/C=P\CCS.F | 47 ± 3 | 223 ± 3 | loss of hydrogen fluoride |
| CC(C)/C=P/CCS.F | 43 ± 3 | 226 ± 3 | loss of hydrogen fluoride |
| C=CPC(F)C(C)C.S | 87 ± 3 | 305 ± 3 | loss of hydrogen sulfide |
| C.C=CC(F)PCCS | 101 ± 3 | 397 ± 9 | loss of methane |


From CC(CC(C)(CN)CN)NO

| product | reaction energy (kJ/mol) | barrier (kJ/mol) | kind |
|---|---|---|---|
| CC(=N)CC(C)(CN)CN.O | -125 ± 3 | 264 ± 3 | loss of water |
| C=N.C[C@@H](CN)C[C@H](C)NO | 98 ± 3 | 466 ± 3 |  |